Isomers by computed energy, kcal/mol (gas phase, no zero-point energy; best shapes found; from a machine-learned potential, ±0.7 kcal/mol)

CS(=O)(=O)CSCc1cccs1 < CS(=O)(O)=CSCc1cccs1 < C=S(=O)(O)CSCc1cccs1
0.0, 41.8, 48.4

C[C@H]1CCB([C@@H](C)[SiH3])CN1 < C[C@@H]1NCB([C@@H](C)[SiH3])[C@H]1C < C=C[C@H](C)B(CN)[C@@H](C)[SiH3] < C=N[C@@H](C)[C@H](C)B[C@@H](C)[SiH3]
0.0, 3.2, 19.4, 24.5

CC(=O)CC1C=C1C(C)(C)C < C/C(O)=C\C1C=C1C(C)(C)C < C=C(O)CC1C=C1C(C)(C)C < C=C(C)OC1C=C1C(C)(C)C
0.0, 10.7, 11.9, 14.9

CC(C=O)C(C)(C)N=C=O < CN1C(=O)OC=CC1(C)C < CC(=O)N(C)/C(C)=C\C=O < C=C(C)/C=C\O/C(O)=N/C
0.0, 0.3, 10.6, 32.1